Computed barriers and reaction energies (gas phase, electronic energies; products apart)

O=N[C:3](C(=O)F)([O:2]C(O)=[CH2:1])[OH:4] → O=N[C:3](C(=O)F)=[O:4].OC([CH3:1])=[O:2] (loss of acetic acid): broken O2-C3, O4-H5; formed C1-H5; ΔE -50 ± 9 kJ/mol, activation energy 84 ± 3 kJ/mol

O=C(F)[C:3](O)(N=[O:4])[O:2]C(O)=[CH2:1] → O=C(F)/[C:3](O)=N\[O:4][CH2:1]C(O)=[O:2] ([3,3] sigmatropic shift): broken O2-C3; formed C1-O4; ΔE -168 ± 3 kJ/mol, activation energy 92 ± 3 kJ/mol

O=C(F)[C:3](O)(N=[O:4])[O:2]C(O)=[CH2:1] → O=C(F)/[C:3](O)=N/[O:4][CH2:1]C(O)=[O:2] ([3,3] sigmatropic shift): broken O2-C3; formed C1-O4; ΔE -191 ± 3 kJ/mol, activation energy 115 ± 3 kJ/mol

O=NC(O)(OC(=[CH2:1])[OH:2])[C:3](F)=[O:4] → O=N[C@@]1(O)OC(=[O:2])[CH2:1][C@:3]1(F)[OH:4] (rearrangement): broken O2-H5; formed C1-C3, O4-H5; ΔE -144 ± 3 kJ/mol, activation energy 137 ± 3 kJ/mol

C=C(O)O[C:1](C(=O)F)([OH:2])[N:3]=O → C=C(O)O[C:1](C(=O)F)=[O:2].O=[NH:3] (fragmentation): broken C1-N3, O2-H4; formed N3-H4; ΔE 37 ± 3 kJ/mol, activation energy 159 ± 3 kJ/mol

C=C(OC(O)(N=O)[C:2](F)=[O:3])[OH:1] → C=C1O[C@](O)(N=O)[C@:2](F)([OH:3])[O:1]1 (rearrangement): broken O1-H4; formed O1-C2, O3-H4; ΔE -30 ± 3 kJ/mol, activation energy 194 ± 3 kJ/mol

---

O=N[C:1]1=C(F)[NH:2]1 → [O-][N+]#[C:1]C(F)=[NH:2] (ring opening): broken C1-N2; ΔE -320 ± 2 kJ/mol, activation energy 7 ± 2 kJ/mol

---

CO[CH:1]1[BH:2][N:3](C)[O:4][C:5]1=O → CO[CH2:1]/[B:2]=[N:3]/C.O=[C:5]=[O:4] (loss of carbon dioxide): broken C1-C5, B2-H6, N3-O4; formed C1-H6; ΔE -144 ± 3 kJ/mol, activation energy 184 ± 9 kJ/mol

CN1B[CH:3]([O:2][CH3:1])C(=[O:4])O1 → CN1B[CH:3]=C([OH:4])O1.[CH2:1]=[O:2] (loss of formaldehyde): broken C1-H5, O2-C3; formed O4-H5; ΔE 56 ± 3 kJ/mol, activation energy 247 ± 3 kJ/mol

CO[CH:1]1C(=[O:3])ON(C)[BH:2]1 → CO/[CH:1]=C1/ON(C)[BH:2][O:3]1 ([1,3] shift of a group): broken C1-B2; formed B2-O3; ΔE 0 ± 3 kJ/mol, activation energy 264 ± 3 kJ/mol

---

C[C:1](C)(C=[S:2])[CH2:3]C#[N:4] → C[C:1](C)=C[S:2][N:4]=C=[CH2:3] ([3,3] sigmatropic shift): broken C1-C3; formed S2-N4; ΔE 150 ± 2 kJ/mol, activation energy 199 ± 3 kJ/mol

C[C:1](C=S)([CH3:2])[CH2:3]C#[N:4] → C(=[CH2:3])=[NH:4].C[C:1](C=S)=[CH2:2] (fragmentation): broken C1-C3, C2-H5; formed N4-H5; ΔE 194 ± 2 kJ/mol, activation energy 278 ± 2 kJ/mol

---

C[C:2](C=S)(C(O)=[CH2:1])[CH2:3]N=[O:4] → C/[C:2](C=S)=C(\O)[CH2:1][O:4]N=[CH2:3] ([3,3] sigmatropic shift): broken C2-C3; formed C1-O4; ΔE -67 ± 3 kJ/mol, activation energy 126 ± 3 kJ/mol

C=C(O)[C:1](C=S)([CH3:2])[CH2:3]N=[O:4] → C=C(O)[C:1](C=S)=[CH2:2].N(=[CH2:3])[OH:4] (fragmentation): broken C1-C3, C2-H5; formed O4-H5; ΔE 29 ± 3 kJ/mol, activation energy 210 ± 3 kJ/mol

CC(C=S)(CN=O)C(=[CH2:1])[OH:2] → CC(C=S)(CN=O)C([CH3:1])=[O:2] ([1,3] hydrogen shift): broken O2-H3; formed C1-H3; ΔE -52 ± 3 kJ/mol, activation energy 244 ± 3 kJ/mol

C=C(O)C(C)(C=S)[CH2:1]N=[O:2] → C=C(O)C(C)(C=S)/[CH:1]=N/[OH:2] ([1,3] hydrogen shift): broken C1-H3; formed O2-H3; ΔE -65 ± 3 kJ/mol, activation energy 256 ± 3 kJ/mol

---

F[C@@H]1O[CH2:4][O:3][C@@H:2]1N=[CH2:1] → FC(O[CH:4]=[O:3])/[CH:2]=N\[CH3:1] (rearrangement): broken C2-O3, C4-H5; formed C1-H5; ΔE -28 ± 2 kJ/mol, activation energy 207 ± 3 kJ/mol

F[C@H]1[C@@H:2](N=[CH2:1])[O:3][CH2:4][O:5]1 → FC1[CH:2]=N[CH2:1][O:5]1.[O:3]=[CH2:4] (loss of formaldehyde): broken C2-O3, C4-O5; formed C1-O5; ΔE 46 ± 2 kJ/mol, activation energy 257 ± 2 kJ/mol

C=N[C@@H:1]1[C@H](F)O[CH2:3][O:2]1 → C=N[C:1](C(F)O[CH3:3])=[O:2] (rearrangement): broken C1-H4, O2-C3; formed C3-H4; ΔE 5 ± 2 kJ/mol, activation energy 369 ± 9 kJ/mol

C=N[C@H:1]1OC[O:2][C@H:3]1F → C=N/[C:1](OC[OH:2])=[CH:3]/F (rearrangement): broken C1-H4, O2-C3; formed O2-H4; ΔE 68 ± 2 kJ/mol, activation energy 382 ± 3 kJ/mol

C=N[C@H]1O[CH2:1][O:2][C@H:3]1F → C=NC(O[CH:1]=[O:2])[CH2:3]F (rearrangement): broken C1-H4, O2-C3; formed C3-H4; ΔE -39 ± 2 kJ/mol, activation energy 443 ± 9 kJ/mol